Easiest reactions found, calculated (electronic energies, gas phase; reactants and products apart; closed-shell steps only)

Reactant: CC1(C)CCNC1(C)O
Product: CC(=O)C(C)(C)CCN
Barrier: 39.8 ± 0.6 kcal/mol
Reaction energy: 5.8 ± 0.6 kcal/mol

Reactant: CC1(C)CCNC1(C)O
Product: CC1=NCCC1(C)C.O
Barrier: 45.8 ± 0.6 kcal/mol
Reaction energy: 6.8 ± 0.6 kcal/mol

Reactant: CC1(C)CCNC1(C)O
Product: CC(=O)NCCC(C)C
Barrier: 77.5 ± 0.6 kcal/mol
Reaction energy: -8.8 ± 0.6 kcal/mol

Reactant: CC1(C)CCNC1(C)O
Product: C.CC1(C)CCN=C1O
Barrier: 95.6 ± 0.6 kcal/mol
Reaction energy: 4.9 ± 0.6 kcal/mol

Reactant: CC1(C)CCNC1(C)O
Product: C/C(O)=N/CCC(C)C
Barrier: 99.2 ± 0.6 kcal/mol
Reaction energy: 5.5 ± 0.6 kcal/mol

Reactant: CC1(C)CCNC1(C)O
Product: C/C(O)=N\CCC(C)C
Barrier: 102.2 ± 0.6 kcal/mol
Reaction energy: 4.5 ± 0.6 kcal/mol

Reactant: C/[O+]=C/c1ccc(C(F)(F)F)cc1
Product: C=[O+]Cc1ccc(C(F)(F)F)cc1
Barrier: 61.4 ± 0.9 kcal/mol
Reaction energy: 18.3 ± 0.9 kcal/mol

Reactant: CC(N)OC(C)(C)F
Product: CC(C)(O)F.CC=N
Barrier: 45.5 ± 0.6 kcal/mol
Reaction energy: 14.5 ± 0.6 kcal/mol

Reactant: CC(N)OC(C)(C)F
Product: C=C(C)OC(C)N.F
Barrier: 51.7 ± 0.6 kcal/mol
Reaction energy: 18.9 ± 0.6 kcal/mol

Reactant: CC(N)OC(C)(C)F
Product: C=C(C)F.CC(N)O
Barrier: 74.1 ± 0.6 kcal/mol
Reaction energy: 25.5 ± 0.6 kcal/mol

Reactant: CC(N)OC(C)(C)F
Product: C=COC(C)(C)F.N
Barrier: 75.4 ± 0.6 kcal/mol
Reaction energy: 21.2 ± 0.6 kcal/mol

Reactant: CC(N)OC(C)(C)F
Product: CC(C)(N)F.CC=O
Barrier: 86.2 ± 0.6 kcal/mol
Reaction energy: 10.0 ± 0.6 kcal/mol

Reactant: ClC1C=CO1.S=C1SC1Cl
Product: [S-][C@@]1([C@H]2C=[O+][C@@H]2Cl)S[C@H]1Cl
Barrier: 20.9 ± 0.8 kcal/mol
Reaction energy: 17.6 ± 2.1 kcal/mol

Reactant: ClC1C=CO1.S=C1SC1Cl
Product: S=C1S[C@@H]2O[C@H](Cl)[C@H]2[C@@H]1Cl
Barrier: 22.3 ± 0.7 kcal/mol
Reaction energy: -29.6 ± 0.7 kcal/mol

Reactant: ClC1C=CO1.S=C1SC1Cl
Product: ClC1=C[C@@H](S[C@H]2S[C@H]2Cl)O1
Barrier: 31.9 ± 0.8 kcal/mol
Reaction energy: -23.6 ± 0.7 kcal/mol

Reactant: CCO[C@@H]1CCC=C[C@H]1C
Product: C=C/C=C/C.C=COCC
Barrier: 69.1 ± 0.4 kcal/mol
Reaction energy: 39.7 ± 0.4 kcal/mol

Reactant: C#C[C@@H]1C[C@H]1C.C=C(C)PCBr
Product: C=C(C/C(C)=P/CBr)[C@@H]1C[C@H]1C
Barrier: 27.7 ± 0.8 kcal/mol
Reaction energy: -36.2 ± 0.8 kcal/mol

Reactant: C#C[C@@H]1C[C@H]1C.C=C(C)PCBr
Product: C=C(CC(=C)[C@@H]1C[C@H]1C)PCBr
Barrier: 35.3 ± 0.9 kcal/mol
Reaction energy: -35.9 ± 0.8 kcal/mol